Hydrogen transfer between molecules, calculated barrier (gas phase, electronic energies; relative to the pair in contact; from a machine-learned potential)

(barrier; kcal/mol)
CC(C)CCBr.[CH2-]C#N | CC#N.C[C-](C)CCBr | 33.2 ± 0.6
C=C[O-].Nc1ccc(CCBr)cc1 | C=CO.[NH-]c1ccc(CCBr)cc1 | 2.9 ± 0.9
C=C(C)CCBr.[C-]#N | C#N.C=C([CH2-])CCBr | 30.1 ± 0.6
CC(Br)C(N)=O.C[S-] | CC(Br)C(=N)[O-].CS | 17.0 ± 0.6
CSC(C)Br.[OH-] | CS[C-](C)Br.O | 2.1 ± 0.4
CC(Br)c1ccncc1.C[O-] | CC(Br)=C1C=C[N-]C=C1.CO | 4.9 ± 0.8
CC(Br)S(C)(=O)=O.[OH-] | C=S(=O)([O-])C(C)Br.O | 1.6 ± 0.6
CC(Br)CF.[CH2-]C#N | CC#N.C[C-](Br)CF | 12.8 ± 0.6
C[O-].Clc1ccc(CCBr)cc1 | CO.Clc1[c-]cc(CCBr)cc1 | 13.6 ± 0.8
C=NCC(C)=O.C=[N+]([O-])[O-] | C=N/C=C(\C)[O-].C[N+](=O)[O-] | 14.2 ± 0.7
CSCCBr.[OH-] | O.[CH2-]SCCBr | 17.0 ± 0.4
CC(Br)c1ccc(C#N)cc1.[OH-] | CC(Br)c1[c-]cc(C#N)cc1.O | 6.3 ± 0.8
CC(Br)C1CC1.C[O-] | CO.C[C-](Br)C1CC1 | 7.2 ± 0.6
COc1ccc(CCBr)cc1.[OH-] | COc1[c-]cc(CCBr)cc1.O | 13.4 ± 0.8
CC(=O)C(C)Br.[F-] | C=C([O-])C(C)Br.F | 4.1 ± 0.5
CC(=O)CCCBr.C[O-] | CC(=O)CC[CH-]Br.CO | 5.5 ± 0.6
CC(=O)[O-].SCCBr | CC(=O)O.[S-]CCBr | 0.5 ± 0.6
O=CCCBr.[CH2-]C#N | CC#N.O=CC[CH-]Br | 19.0 ± 0.6
COCCBr.C[O-] | CO.COC[CH-]Br | 6.3 ± 0.5
CC(Br)[N+](=O)[O-].[CH2-]C#N | CC#N.CC(Br)=[N+]([O-])[O-] | 1.0 ± 0.6